Computed reactions and barriers (gas phase, electronic energies; products apart)

reactant: C[C:2]1=C(CO)C(=[NH2+])S[BH2-:1]C1
product: C[CH:2]1C[BH:1]SC(N)=C1CO
bonds: broken B1–H3; formed C2–H3
reaction energy: -11.1 ± 0.7 kcal/mol
barrier: 20.6 ± 0.7 kcal/mol

reactant: C[C:1]1(CC=N)[CH2:2][CH2:3][S:4]1
product: C[C:1](CC=N)=[CH2:2].[CH2:3]=[S:4]
bonds: broken C1–S4, C2–C3
reaction energy: +31.0 ± 0.6 kcal/mol
barrier: 54.8 ± 2.1 kcal/mol

reactant: N=CC[C:2]1([CH3:1])CC[S:3]1
product: N=CC[C:2](CC[SH:3])=[CH2:1]
bonds: broken C1–H4, C2–S3; formed S3–H4
reaction energy: +6.0 ± 0.6 kcal/mol
barrier: 56.9 ± 2.1 kcal/mol

reactant: C[C:1]1(CC=N)[CH2:2][CH2:3][S:4]1
product: C[C:1](CC=N)=[S:4].[CH2:2]=[CH2:3]
bonds: broken C1–C2, C3–S4
reaction energy: +25.7 ± 0.6 kcal/mol
barrier: 63.0 ± 2.1 kcal/mol

reactant: CC1([CH2:1]C=[NH:2])CCS1
product: CC1(/[CH:1]=C/[NH2:2])CCS1
bonds: broken C1–H3; formed N2–H3
reaction energy: +1.3 ± 0.6 kcal/mol
barrier: 67.7 ± 0.6 kcal/mol

reactant: CC1([CH2:1][CH:2]=[NH:3])CCS1
product: CC1([CH3:1])CCS1.[CH:2]#[N:3]
bonds: broken C1–C2, N3–H4; formed C1–H4
reaction energy: +8.5 ± 0.6 kcal/mol
barrier: 102.1 ± 0.6 kcal/mol